[1,3] hydrogen shift, calculated (gas phase, electronic energies; closed-shell steps only; from a machine-learned potential)

(barrier; kcal/mol)
- CCC(/N=N/S)C1=CC1 → CCC(NN=S)C1=CC1: 29.9 ± 0.6
- N=CC(N=S)C(=S)S → N=CC(N=S)=C(S)S: 42.2 ± 2.1
- C[SiH2]C(F)C(N)=O → C[SiH2]C(F)C(=N)O: 47.6 ± 0.5
- COC(O)CC(N)=O → COC(O)CC(=N)O: 48.7 ± 0.6
- COC(O)CS(C)=O → [CH2-][S+](O)CC(O)OC: 53.2 ± 0.6
- CCC(/N=N/S)C1=CC1 → CC/C(=N/NS)C1=CC1: 60.2 ± 0.7
- Cc1cccc(=S)o1 → CC1=CC=C=C(S)O1: 65.8 ± 0.6
- COC(O)(CN)CS(C)(=O)=O → C=S(=O)(O)CC(O)(CN)OC: 65.8 ± 0.8
- C=C1CC(=O)O[C@@](C)(N)[C@H]1Br → C=C1C=C(O)O[C@@](C)(N)[C@H]1Br: 67.6 ± 0.8
- CNC(C)(CO)N=O → C[NH2+]C(C)([CH-]O)N=O: 71.5 ± 0.6
- COC(O)CC(C)=O → COC(O)/C=C(\C)O: 72.7 ± 0.3
- O=C(O)CC1CCO1 → OC(O)=CC1CCO1: 73.8 ± 0.3
- C=C(C)C1(Cl)SCN=C1C → C=C(C)C1(Cl)SCNC1=C: 74.9 ± 0.7
- COC(O)CC(=O)O → COC(O)C=C(O)O: 76.3 ± 0.3
- CCC1CBC(=O)S1 → CCC1CB=C(O)S1: 87.3 ± 2.1